Computed barriers and reaction energies (gas phase, electronic energies; reactants and products apart; closed-shell steps only)

CC[C:1]#C/N=C(/Br)[CH3:2] → CC[CH:1]=C=NC(Br)=[CH2:2] ([1,5] hydrogen shift): broken C2-H3; formed C1-H3; Ea = 51.5 ± 0.6 kcal/mol; reaction energy -3.5 ± 0.6 kcal/mol

C/C(Br)=N\C#[C:2][CH2:1]C → C/C(Br)=N/[C]/[CH:2]=[CH:1]\C ([1,2] hydrogen shift): broken C1-H3; formed C2-H3; Ea = 69.3 ± 0.6 kcal/mol; reaction energy 15.7 ± 0.6 kcal/mol

CCC#C/[N:1]=[C:2](/Br)[CH3:3] → CCC#C[N:1]1[CH:2](Br)[CH2:3]1 (rearrangement): broken C3-H4; formed N1-C3, C2-H4; Ea = 74.0 ± 2.1 kcal/mol; reaction energy 25.6 ± 0.6 kcal/mol

C[CH2:1]C#C/N=[C:2](\C)Br → C[CH:1]=C=C=N[CH:2](C)Br ([1,5] hydrogen shift): broken C1-H3; formed C2-H3; Ea = 79.8 ± 0.6 kcal/mol; reaction energy 5.6 ± 0.6 kcal/mol

CC1(Cl)C[N:4]=[CH:3]1.N1=N[CH:1]=N[CH2:2]S1 → C[C@]1(Cl)C[NH:4][C@@H:3]1[C@@H:1]1N=NS[CH:2]=N1 (addition): broken C2-H5; formed C1-C3, H5-N4; Ea = 26.9 ± 0.8 kcal/mol; reaction energy -34.9 ± 0.8 kcal/mol

C1=[N:1]CS[N:2]=N1.CC1(Cl)C[N:4]=[CH:3]1 → C[C@]1(Cl)C[N:4]2[N:1]3C=N[N:2](SC3)[C@@H:3]12 ([4+2] cycloaddition): formed N1-N4, N2-C3; Ea = 35.0 ± 0.9 kcal/mol; reaction energy 0.2 ± 0.9 kcal/mol

C=C(OC)C(CCC)([CH:2]=[CH2:1])[NH2:3] → C=C(OC)[C@@]1(CCC)[C@H:2]([CH3:1])[NH:3]1 (rearrangement): broken N3-H4; formed C1-H4, C2-N3; Ea = 80.3 ± 0.8 kcal/mol; reaction energy 7.5 ± 0.8 kcal/mol

C=CC(N)(CC[CH3:1])[C:2](OC)=[CH2:3] → C=C[C@]1(N)CC[CH2:1][C@@:2]1(OC)[CH3:3] (rearrangement): broken C1-H4; formed C1-C2, C3-H4; Ea = 98.3 ± 0.8 kcal/mol; reaction energy -13.7 ± 0.8 kcal/mol

C=C[C:1](C(=C)OC)([NH2:2])[CH2:3]CC → C=C[C:1](C(=C)OC)=[NH:2].CC[CH3:3] (fragmentation): broken C1-C3, N2-H4; formed C3-H4; Ea = 104.6 ± 0.8 kcal/mol; reaction energy 15.9 ± 0.8 kcal/mol

CCOC(=O)[N:1]1N[CH2:2]1 → CCO/C([O-])=[N:1]\[NH+]=[CH2:2] (ring opening): broken N1-C2; Ea = 42.8 ± 0.6 kcal/mol; reaction energy -4.8 ± 0.6 kcal/mol

CCOC(=O)[N:1]1N[CH2:2]1 → CCO/C([O-])=[N:1]/[NH+]=[CH2:2] (ring opening): broken N1-C2; Ea = 43.9 ± 0.6 kcal/mol; reaction energy -8.3 ± 0.6 kcal/mol

C1NN1C([O:3][CH2:2][CH3:1])=[O:4] → C1NN1C(=[O:3])[OH:4].[CH2:1]=[CH2:2] (loss of ethylene): broken C1-H5, C2-O3; formed O4-H5; Ea = 51.7 ± 0.6 kcal/mol; reaction energy 18.5 ± 0.6 kcal/mol

C/C=C/[C:1](C1CC1)([CH3:2])[F:3] → C/C=C/[C:1](C1CC1)=[CH2:2].[FH:3] (loss of hydrogen fluoride): broken C1-F3, C2-H4; formed F3-H4; Ea = 54.7 ± 0.6 kcal/mol; reaction energy 12.9 ± 0.6 kcal/mol

C/C=[CH:1]/[C:2](C)(C1CC1)[F:3] → CC=[C:1]=[C:2](C)C1CC1.[FH:3] (loss of hydrogen fluoride): broken C1-H4, C2-F3; formed F3-H4; Ea = 65.2 ± 0.6 kcal/mol; reaction energy 26.2 ± 0.6 kcal/mol

C/C=C/C(C)(F)[CH:1]1[CH2:2][CH2:3]1 → C/C=C/C(C)(F)[CH2:1][CH:3]=[CH2:2] (rearrangement): broken C1-C2, C3-H4; formed C1-H4; Ea = 70.9 ± 2.1 kcal/mol; reaction energy -5.8 ± 0.6 kcal/mol

C/C=C/C(C)(F)[CH:1]1[CH2:2][CH2:3]1 → C/C=C/C(C)(F)/[CH:1]=[CH:3]/[CH3:2] (rearrangement): broken C1-C2, C3-H4; formed C2-H4; Ea = 72.5 ± 2.1 kcal/mol; reaction energy -6.4 ± 0.6 kcal/mol

C/[CH:1]=C/[C:2](C)(F)[CH:3]1C[CH2:4]1 → C1[CH:3]=[CH:4]1.C[CH2:1]/C=[C:2](/C)F (fragmentation): broken C2-C3, C4-H5; formed C1-H5; Ea = 78.4 ± 0.6 kcal/mol; reaction energy 52.6 ± 0.6 kcal/mol

CC(F)(C1C[CH2:3]1)/[CH:2]=[CH:1]/C → C[C@]1(F)[C@@H]2C[C@@H:3]2[C@H:1](C)[CH2:2]1 (rearrangement): broken C3-H4; formed C1-C3, C2-H4; Ea = 101.0 ± 0.7 kcal/mol; reaction energy -20.1 ± 0.6 kcal/mol

C/C([S:3][C:2](=C=[CH:1]C)C[SiH3])=[CH:4]\S → CC(=[S:3])[C@@H:4](S)[C@@H:1](C)C#[C:2]C[SiH3] ([3,3] sigmatropic shift): broken C2-S3; formed C1-C4; Ea = 28.3 ± 0.8 kcal/mol; reaction energy -2.1 ± 0.8 kcal/mol

CC=C=[C:1]([CH2:2][SiH3])[S:3]/C(C)=[CH:4]/S → CC(=[S:3])[CH2:4]S.CC=C=[C:1]=[CH:2][SiH3] (fragmentation): broken C1-S3, C2-H5; formed C4-H5; Ea = 54.2 ± 0.8 kcal/mol; reaction energy 28.3 ± 0.8 kcal/mol